Substituent effects on [R]C1=CC1 with nitrone ([3+2] cycloaddition), calculated (gas phase, no zero-point energy; relative to separate molecules; lowest routes found; ±3 kJ/mol)

R = carboxymethyl: C=[N+](C)[O-].O=C(O)CC1=CC1 → CN1C[C@@]2(CC(=O)O)C[C@H]2O1

| R | barrier relative to R = H (kJ/mol) | reaction energy (kJ/mol) |
|---|---|---|
| methylsulfonyl | -42 | -256 |
| methoxycarbonyl | -25 | -247 |
| acetyl | -16 | -238 |
| chloromethyl | -3 | -232 |
| H | 0 | -227 |
| carboxymethyl | 0 | -227 |
| 2-furyl | 5 | -213 |
| dimethylphosphino | 8 | -200 |
(R = H: 25 kJ/mol)